Calculated reactions (gas phase, no zero-point energy; reactants and products apart)

C1=NNC1=[C:3]=[O:2].O=NCO[BH2:1] → O=NCO[BH:1][O:2]/[CH:3]=C1\C=NN1 (addition): broken B1-H4; formed B1-O2, H4-C3; barrier 16.6 ± 0.8 kcal/mol; ΔE = -60.6 ± 0.8 kcal/mol

O=NCO[BH2:1].O=[C:2]=C1C=[N:3]N1 → O=NCO[BH:1][C:2](=O)C1=C[NH:3]N1 (addition): broken B1-H4; formed B1-C2, H4-N3; barrier 55.3 ± 0.8 kcal/mol; ΔE = -35.7 ± 0.8 kcal/mol


C/C=N\C[CH:2]=[NH:3].FC(Br)CC[NH2:1] → C/C=N\C[C@@H:2]([NH:1]CC[C@H](F)Br)[NH2:3] (addition): broken N1-H4; formed N1-C2, H4-N3; barrier 42.5 ± 0.9 kcal/mol; ΔE = -18.6 ± 0.8 kcal/mol


O=C=C1[C@H](F)C[C@H:2]([SH:3])[S:1]1 → O=C=C(C(F)C[CH:2]=[S:3])[SH:1] (rearrangement): broken S1-C2, S3-H4; formed S1-H4; barrier 42.2 ± 0.7 kcal/mol; ΔE = 12.2 ± 0.6 kcal/mol

O=[C:1]=C1S[C@@H](S)C[C@H:2]1[F:3] → O=[C:1](C1=[CH:2]CC(S)S1)[F:3] ([1,3] shift of a group): broken C2-F3; formed C1-F3; barrier 43.5 ± 0.6 kcal/mol; ΔE = -23.3 ± 0.6 kcal/mol

O=[C:1]=C1[C@H](F)C[C@H]([SH:3])[S:2]1 → [O-]/[CH:1]=C1\C(F)CC2[S+:2]1[S:3]2 (rearrangement): broken S3-H4; formed C1-H4, S2-S3; barrier 45.0 ± 0.6 kcal/mol; ΔE = 16.2 ± 0.7 kcal/mol

O=C=C1S[C@@H](S)[CH2:1][C@H:2]1[F:3] → O=C=C1SC(S)[CH:1]=[CH:2]1.[FH:3] (loss of hydrogen fluoride): broken C1-H4, C2-F3; formed F3-H4; barrier 53.8 ± 0.6 kcal/mol; ΔE = 9.2 ± 0.6 kcal/mol

F[C@@H]1C[C@H]([SH:3])SC1=[C:2]=[O:1] → F[C@@H]1C[C@H]2SC1=[C:2]([OH:1])[S:3]2 (rearrangement): broken S3-H4; formed O1-H4, C2-S3; barrier 67.8 ± 0.8 kcal/mol; ΔE = 41.0 ± 0.7 kcal/mol

O=[C:1]=C1[C@H](F)[CH2:4][C@H:3](S)[S:2]1 → O=[CH:1]C(C(F)/[CH:4]=[CH:3]/S)=[S:2] (rearrangement): broken S2-C3, C4-H5; formed C1-H5; barrier 72.1 ± 0.6 kcal/mol; ΔE = 14.3 ± 0.6 kcal/mol


COC[C:1](C)([SiH3:2])[CH2:3][OH:4] → COC[C:1](C)=[CH2:3].[SiH3:2][OH:4] (fragmentation): broken C1-Si2, C3-O4; formed Si2-O4; barrier 37.6 ± 0.6 kcal/mol; ΔE = -10.6 ± 0.6 kcal/mol

CO[CH2:1][C:2](C)(CO)[SiH3:3] → CO[CH3:1].C[C:2](CO)=[SiH2:3] (fragmentation): broken C1-C2, Si3-H4; formed C1-H4; barrier 89.5 ± 2.1 kcal/mol; ΔE = 44.0 ± 0.6 kcal/mol

CO[CH2:1][C:2]([SiH3])(CO)[CH3:3] → CO/[CH:1]=[C:2](\[SiH3])CO.[CH4:3] (loss of methane): broken C1-H4, C2-C3; formed C3-H4; barrier 90.3 ± 2.1 kcal/mol; ΔE = 16.1 ± 0.6 kcal/mol

COC[C:1](C)([SiH3])[CH2:2][OH:3] → COC[CH:1](C)[SiH3].[CH2:2]=[O:3] (loss of formaldehyde): broken C1-C2, O3-H4; formed C1-H4; barrier 91.2 ± 0.6 kcal/mol; ΔE = 20.4 ± 0.6 kcal/mol


C[C@@H](C[C@@H](N)[OH:3])[CH:1]=[S:2] → C[C@H]1C[C@@H](N)[O:3][C@@H:1]1[SH:2] (rearrangement): broken O3-H4; formed C1-O3, S2-H4; barrier 29.1 ± 0.6 kcal/mol; ΔE = -7.8 ± 0.6 kcal/mol

C[C@H](C=S)C[C@@H:1]([NH2:2])[OH:3] → CC(C=S)C[CH:1]=[O:3].[NH3:2] (loss of ammonia): broken C1-N2, O3-H4; formed N2-H4; barrier 42.4 ± 0.6 kcal/mol; ΔE = 10.2 ± 0.6 kcal/mol

C[C@H:1](C=[S:2])[CH2:3][C@@H:4](N)O → C/[CH:1]=C\[SH:2].N[C:4](O)=[CH2:3] (fragmentation): broken C1-C3, C4-H5; formed S2-H5; barrier 55.3 ± 0.6 kcal/mol; ΔE = 19.5 ± 0.6 kcal/mol

C[C@H](C=S)C[C@@H:1]([NH2:2])[OH:3] → CC(C=S)C[CH:1]=[NH:2].[OH2:3] (loss of water): broken C1-O3, N2-H4; formed O3-H4; barrier 57.4 ± 0.6 kcal/mol; ΔE = 13.0 ± 0.6 kcal/mol

C[C@H:1](C=[S:2])C[C@@H](N)O → C/[C:1](=C\[SH:2])CC(N)O ([1,3] hydrogen shift): broken C1-H3; formed S2-H3; barrier 63.1 ± 0.6 kcal/mol; ΔE = 0.3 ± 0.6 kcal/mol

C[C@@H](C[C@@H](N)[OH:3])[CH:1]=[S:2] → C[C@H]1C[C@@H](N)[O:3][S:2][CH2:1]1 (rearrangement): broken O3-H4; formed C1-H4, S2-O3; barrier 66.8 ± 0.6 kcal/mol; ΔE = -5.3 ± 0.6 kcal/mol


C[C@@H]1[C@H](C)[C@H]1[SH:4].Cl[C:1]#C[N:2]1C[O:3]1 → C[C@@H]1[C@H](C)[C@H]1[S:4][C:1](Cl)=C=[N:2]C[OH:3] (two become one): broken N2-O3, S4-H5; formed C1-S4, O3-H5; barrier 7.5 ± 0.8 kcal/mol; ΔE = -89.6 ± 0.8 kcal/mol